Loss of hydrogen fluoride, calculated (gas phase, electronic energies; products apart; closed-shell steps only; ±0.5 kcal/mol)

barrier, reaction energy in kcal/mol
- NC(CC(F)F)c1ccc(Cl)cc1 → F.NC(/C=C/F)c1ccc(Cl)cc1: 68, 22
- N#CC[C@@H]1C[C@@H]1F → F.N#CCC1C=C1: 79, 35
- CC(C)C(N)F → CC(C)=CN.F: 47, 18
- CC(C)(S)C(O)F → CC(C)(S)C=O.F: 42, 11
- N#CCCC(N)F → F.N#CC/C=C\N: 47, 18
- CC1=C(F)O[C@@](O)(F)N[C@H]1F → CC1=C(F)OC(O)=NC1F.F: 49, 11
- CC#CCC(N)C(F)(F)F → CC#CCC(N)=C(F)F.F: 77, 30
- N[C@@H](F)[C@@H]1C[C@@H]1O → F.N=C[C@@H]1C[C@@H]1O: 42, 17
- CC(C)(N)[C@@]1(F)C[C@H]1NO → CC(C)(N)C1=CC1NO.F: 75, 34
- NC(CC=O)C(F)F → F.N/C(=C\F)CC=O: 75, 18
- NC(COC(F)(F)F)B(O)O → F.OB(O)C1COC(F)(F)N1: 85, 7
- CCCC(C)OF → CCCC(C)=O.F: 40, -77
- C=C[C@@H](N)[C@@H](C)F → C=CC(N)C=C.F: 59, 18
- CC(F)(S)ON → CC(=S)ON.F: 38, 4
- CC(=O)CCC(N)F → CC(=O)C/C=C/N.F: 45, 20
- C[C@@H](F)N(SN)[C@@](C)(F)S → CC(=S)N(SN)C(C)F.F: 30, 1
- O[C@@H]1CC[C@@H](F)NO1 → F.OC1CCC=NO1: 44, 7
- CPOC(O)F → CPOC=O.F: 37, 2
- CC(C)C(N)F → CC(C)C=N.F: 43, 17
- CC(N)CF → CCC=N.F: 76, 8
- NCCC(F)(F)F → F.NCC=C(F)F: 74, 32
- CC(=O)N[C@@H]1C[C@@H]1C(F)F → CC(=O)NC1C/C1=C\F.F: 75, 33
- NC(Cl)CC(F)F → F.NC(Cl)/C=C/F: 74, 24
- NC(=O)[C@@H]1C[C@H]1C(F)F → F.NC(=O)C1C/C1=C/F: 80, 35
- C[C@H]([C@H](C)C#N)[C@@H](N)F → C/C(=C/N)C(C)C#N.F: 47, 17